Calculated relative energies of isomers, kcal/mol (gas phase, electronic energies; best shapes found)

C=C(CC=O)OC < CO[C@]12CO[C@H]1C2 < COC1(CO)C=C1
0.0, 40.4 ± 0.3, 44.8 ± 0.3

---

CC1(Cl)C=CP(Cl)O1 < ClC1=CCCP(Cl)O1 < C=C1CP(Cl)OC1Cl < C=C1OP(Cl)CC1Cl < ClP1C[C@H]2C[C@@]2(Cl)O1 < CC(/C=P\Cl)C(=O)Cl < O[C@]1(Cl)C[C@@H]1/C=P\Cl < OP(Cl)CC1C=C1Cl
0.0, 3.6 ± 0.6, 4.5 ± 0.6, 5.2 ± 0.6, 14.7 ± 0.6, 16.4 ± 0.6, 42.3 ± 0.6, 49.3 ± 0.6